Isomers by computed energy, kcal/mol (gas phase, electronic energies; best shapes found; ±0.7 kcal/mol)

| isomer | energy |
|---|---|
| CCC(N)/C(C)=C/CO | 0.0 |
| CC[C@H]1N[C@]1(C)CCO | 8.5 |
| CC[C@H](N)[C@H](C)[C@H]1CO1 | 10.6 |

| isomer | energy |
|---|---|
| CC(=O)NCCCP(=O)(O)O | 0.0 |
| CC(=O)N1CCCP1(O)(O)O | 26.7 |
| CC1(O)NCCC=P(O)(O)O1 | 56.3 |

| isomer | energy |
|---|---|
| CC(=O)CCCc1ccc(N)cc1 | 0.0 |
| Nc1ccc(CCCCC=O)cc1 | 7.3 |
| Nc1ccc(CCCC2CO2)cc1 | 29.4 |
| N=C1C=CC(CCCC2CO2)=CC1 | 56.2 |

| isomer | energy |
|---|---|
| CC(=O)/N=C(\CN)OC=S | 0.0 |
| CC(O)/N=C(\C=N)OC=S | 19.5 |
| CC1ONCC(=O)N1C=S | 20.8 |
| CC1N=C(OC=S)CNO1 | 39.1 |
| C/C=N\C(CN=O)OC=S | 69.2 |
| CC1=N[C-](OC=S)C[NH2+]O1 | 107.3 |